Lowest calculated barriers found (gas phase, electronic energies; products apart; closed-shell steps only)

**CCC(C)(CBr)C(C)=S**

| product | reaction energy (kcal/mol) | barrier (kcal/mol) | kind |
|---|---|---|---|
| C=C(S)C(C)(CC)CBr | 4.4 ± 0.6 | 59.2 ± 0.6 | [1,3] hydrogen shift |
| C[C@H]1[C@](C)(CBr)[C@]1(C)S | 8.8 ± 0.6 | 64.2 ± 0.6 |  |
| CCC(Br)(CC)C(C)=S | 0.3 ± 0.6 | 64.7 ± 0.7 |  |
| CC/C(C)=C/Br.CC=S | 26.2 ± 0.6 | 68.9 ± 2.1 |  |
| CC[C@@]1(CBr)C[C@@]1(C)S | 9.3 ± 0.6 | 69.7 ± 0.6 |  |


**C[C@@]1(O)N[C@H](N)CO1**

| product | reaction energy (kcal/mol) | barrier (kcal/mol) | kind |
|---|---|---|---|
| CC1=NC(N)CO1.O | 4.9 ± 0.6 | 39.3 ± 0.6 | loss of water |
| CC(=O)NC(N)CO | -9.9 ± 0.6 | 42.8 ± 0.6 |  |
| C/C(O)=N/C(N)CO | 2.3 ± 0.6 | 59.2 ± 0.6 |  |